Lowest calculated barriers found (gas phase, electronic energies; products apart, ions in contact)

{
  "reactant": "CC(=[NH2+])Cc1ccccc1",
  "reactions_ev": [
    {
      "product": "CC(=N)CC1=CCC=C[CH+]1",
      "barrier": 2.28,
      "reaction_energy": 1.97,
      "error": 0.03,
      "type": "hydrogen shift"
    },
    {
      "product": "CC1=C[C@H]2C=CC=C[C@H]2[NH2+]1",
      "barrier": 2.6,
      "reaction_energy": 1.35,
      "error": 0.04
    },
    {
      "product": "CC#[NH+].Cc1ccccc1",
      "barrier": 3.89,
      "reaction_energy": 1.35,
      "error": 0.03
    },
    {
      "product": "C.[NH+]#CCc1ccccc1",
      "barrier": 4.12,
      "reaction_energy": 1.86,
      "error": 0.03,
      "type": "loss of methane"
    },
    {
      "product": "C/C=[NH+]\\Cc1ccccc1",
      "barrier": 4.29,
      "reaction_energy": 0.55,
      "error": 0.03
    }
  ]
}

* * *

{
  "reactant": "BrOC#CC1CN=N1",
  "reactions_ev": [
    {
      "product": "C=N/N=C/C#COBr",
      "barrier": 1.28,
      "reaction_energy": -0.54,
      "error": 0.02,
      "type": "ring opening"
    },
    {
      "product": "C=CC#COBr.N#N",
      "barrier": 1.5,
      "reaction_energy": -2.63,
      "error": 0.09,
      "type": "retro-[2+2] cycloaddition"
    }
  ]
}

* * *

{
  "reactant": "C=COC#C[C@]1(O)SS[C@@H]1F",
  "reactions_ev": [
    {
      "product": "C=COC#CC(=O)C(F)SS",
      "barrier": 1.29,
      "reaction_energy": -0.32,
      "error": 0.09
    }
  ]
}